[4+2] cycloaddition, calculated (gas phase, electronic energies; relative to separate molecules; from a machine-learned potential)

(barrier; kcal/mol)
C=C/C=C/P(C)C.c1ccncc1 | C=C[C@H]1[C@H](P(C)C)[C@@H]2C=C[C@H]1N=C2 | 36.4 ± 0.9
C/C=C\C1CO1.C=CC(=C)OC | COC1=CC[C@H](C)[C@H]([C@H]2CO2)C1 | 26.2 ± 0.5
C/C=C/C(C)=O.C=P | CC1=CC(C)CPO1 | 12.4 ± 0.6
C#N.C=C/C=C/CCl | ClCC1C=CCN=C1 | 28.6 ± 0.6
C=C(C)C(=C)C.c1ccoc1 | CC1=C(C)C[C@H]2OC=C[C@H]2C1 | 30.2 ± 0.5
C=C/C=C/S.C=CC=C | C=C[C@H]1CCC=C[C@H]1S | 20.9 ± 0.6